Computed activation energies (gas phase, electronic energies; relative to separate molecules; ±0.8 kcal/mol)

C=[B-](O)C#[O+].O/C=N/O
→ CB(O)C(=O)O/N=C/O: barrier 16 kcal/mol
→ CB(O)C(=O)O.[C-]#[N+]O: barrier 48 kcal/mol


C/C=N\N=C/N.C=CNC#CS
→ C=CNC1=C(S)C(C)[N-]N1C=[NH2+]: barrier 27 kcal/mol
→ C/C=N\N(C=N)C(C)NC#CS: barrier 40 kcal/mol
→ C/C=N\N=C/NCCNC#CS: barrier 83 kcal/mol